Calculated reaction energies (gas phase, no zero-point energy; reactants and products apart; closed-shell steps only; ±0.6 kcal/mol)

{
 "reactant": "CC#COC(C)(C)N1CN1",
 "reactions_kcal_mol": [
  {
   "product": "C=C(C)N1CN1.CC=C=O",
   "reaction_energy": -8
  },
  {
   "product": "C=N.CC#CO/C(C)=N/C",
   "reaction_energy": -9
  }
 ]
}

{
 "reactant": "NC/N=N\\CCF",
 "reactions_kcal_mol": [
  {
   "product": "C=N/N=C/CF.N",
   "reaction_energy": 2,
   "type": "loss of ammonia"
  },
  {
   "product": "N#N.NCCCF",
   "reaction_energy": -62,
   "type": "loss of nitrogen"
  },
  {
   "product": "C=C/N=N\\CN.F",
   "reaction_energy": 10,
   "type": "loss of hydrogen fluoride"
  }
 ]
}

{
 "reactant": "CC1=C2[SiH](CC1)CC2(C)C",
 "reactions_kcal_mol": [
  {
   "product": "C[C@@H]1CC[Si@H]2[C@@H]3C(C)(C)[C@]132",
   "reaction_energy": 54
  },
  {
   "product": "CC1=CC[Si@@H]2CC(C)(C)[C@H]12",
   "reaction_energy": -17
  }
 ]
}

{
 "reactant": "C=C1N(C)NC1(O)F",
 "reactions_kcal_mol": [
  {
   "product": "C=C1C(=O)NN1C.F",
   "reaction_energy": -2,
   "type": "loss of hydrogen fluoride"
  },
  {
   "product": "C=C(C(=O)F)N(C)N",
   "reaction_energy": -21
  },
  {
   "product": "C/N=C1\\CNC1(O)F",
   "reaction_energy": -22,
   "type": "[1,3] shift of a group"
  },
  {
   "product": "C/C(=C(\\[O-])F)[N+](C)=N",
   "reaction_energy": -15
  }
 ]
}

{
 "reactant": "COBr.F/N=C1\\CC1=S",
 "reactions_kcal_mol": [
  {
   "product": "COC1(SBr)C/C1=N\\F",
   "reaction_energy": -59
  },
  {
   "product": "FNC1=C(SCOBr)C1",
   "reaction_energy": -11,
   "type": "addition"
  }
 ]
}

{
 "reactant": "C=C[C@@]1(O)OC(=N)C(=S)[C@@H]1C",
 "reactions_kcal_mol": [
  {
   "product": "C=CC(=O)C(C)C(=S)C(N)=O",
   "reaction_energy": -10
  },
  {
   "product": "C=CC(=O)C(C)C(=S)C(=N)O",
   "reaction_energy": 4
  },
  {
   "product": "C=C=C(O)C(C)C(=S)C(N)=O",
   "reaction_energy": 15
  },
  {
   "product": "C=C/C(O)=C(\\C)C(=S)C(=N)O",
   "reaction_energy": 7
  },
  {
   "product": "C[C@H]1C2=C(N)O[C@]1(O)C=CS2",
   "reaction_energy": 15
  }
 ]
}

{
 "reactant": "BCC(C)(O)/C(C)=C/N",
 "reactions_kcal_mol": [
  {
   "product": "C/C=C/[NH2+][BH2-]CC(C)=O",
   "reaction_energy": -25
  },
  {
   "product": "BCC(C)=O.C/C=C\\N",
   "reaction_energy": 11
  },
  {
   "product": "BC[C@@]1(C)O[C@@]1(C)CN",
   "reaction_energy": 13
  },
  {
   "product": "BCC(=O)/C(C)=C/N.C",
   "reaction_energy": 1,
   "type": "loss of methane"
  }
 ]
}

{
 "reactant": "C[C@@H]1ON[C@](C)(Cl)C1=C=O",
 "reactions_kcal_mol": [
  {
   "product": "CC1=NOC(C)C1=C=O.Cl",
   "reaction_energy": 0,
   "type": "loss of hydrogen chloride"
  },
  {
   "product": "C=CONC(C)(Cl)C#CO",
   "reaction_energy": 49
  }
 ]
}

{
 "reactant": "C/C=C(/C)CC(C)O",
 "reactions_kcal_mol": [
  {
   "product": "C=C(C)CC.CC=O",
   "reaction_energy": 16,
   "type": "loss of acetaldehyde"
  },
  {
   "product": "CC[C@@]1(C)C[C@H](C)O1",
   "reaction_energy": 6
  },
  {
   "product": "C=CC/C(C)=C\\C.O",
   "reaction_energy": 17,
   "type": "loss of water"
  },
  {
   "product": "C[C@@H]1C[C@H](C)O[C@@H]1C",
   "reaction_energy": -8
  },
  {
   "product": "CC=C(C)C.CC=O",
   "reaction_energy": 15,
   "type": "loss of acetaldehyde"
  },
  {
   "product": "C.C/C=C(/C)CC=O",
   "reaction_energy": 13,
   "type": "loss of methane"
  },
  {
   "product": "CC[C@]1(C)C[C@@H](O)C1",
   "reaction_energy": 7
  }
 ]
}

{
 "reactant": "C=CCCC(N=C)SCN",
 "reactions_kcal_mol": [
  {
   "product": "C=CCC/C=N/C[NH2+]C[S-]",
   "reaction_energy": 19,
   "type": "[3,3] sigmatropic shift"
  },
  {
   "product": "C=C[C@@H]1CN[C@H](SCN)C1",
   "reaction_energy": -12
  }
 ]
}

{
 "reactant": "NC1CCNS1.OC12N=S1O2",
 "reactions_kcal_mol": [
  {
   "product": "NC1CCN(/C(O)=N\\SO)S1",
   "reaction_energy": -29
  },
  {
   "product": "N[C@@H]1CCN([C@]2(O)NSO2)S1",
   "reaction_energy": -12
  },
  {
   "product": "N=C(O)OS.N=C1CCNS1",
   "reaction_energy": -17
  }
 ]
}

{
 "reactant": "CC(C)=C(N)N=C=O",
 "reactions_kcal_mol": [
  {
   "product": "C=C(C)/C(N)=N\\C=O",
   "reaction_energy": 8,
   "type": "[1,5] hydrogen shift"
  }
 ]
}